Loss of formaldehyde, calculated barrier and reaction energy (gas phase, no zero-point energy; products apart; closed-shell steps only; from a machine-learned potential)

barrier, reaction energy in kcal/mol
- CC(=O)OC(=C=O)CO → C=O.CC(=O)OC=C=O: 62.0 ± 0.4, 19.7 ± 0.4
- COCCC=C=O → C=O.CCC=C=O: 90.5 ± 2.0, 9.2 ± 0.3
- CC[C@](F)(C[C@@H](C)C=O)ON → C=CCC(F)(CC)ON.C=O: 79.0 ± 0.8, 32.3 ± 0.8
- N=C/C=C(\OC=N)SCO → C=O.N=CCC(=S)OC=N: 38.6 ± 0.7, 20.5 ± 0.7
- OCSN(O)/C(O)=N/F → C=O.O/C(=N\F)N(O)S: 56.6 ± 0.6, 23.1 ± 0.6
- COc1ccc(C(=O)C=O)cc1 → C=O.O=CC(=O)c1ccccc1: 105.0 ± 0.5, 14.9 ± 0.5
- CC(O)SCCCO → C=O.CCSC(C)O: 97.7 ± 0.6, 17.5 ± 0.6
- O=C=C(CCO)CCCl → C=C(C=O)CCCl.C=O: 57.3 ± 0.6, 14.7 ± 0.6
- COCC(=C=O)CF → C=C(C=O)CF.C=O: 53.6 ± 0.6, 7.6 ± 0.6
- C=NC(=C)C(Br)OC → C=N/C(C)=C\Br.C=O: 57.1 ± 0.6, 13.3 ± 0.6
- COC(CCN)C(=S)C(C)C → C=O.CC(C)/C(S)=C\CCN: 45.8 ± 0.8, 14.9 ± 0.8